Calculated reaction path (electronic energies, gas phase; machine-learned potential, ±1.3 kcal/mol)

C[C@H]1OC(=C=O)[C@@H]1F → C[C@H]1C(=O)C(=O)[C@@H]1F ([1,3] shift of a group)

Reactant (Å):
C 0.2 -1.7 0.8
C -0.5 -0.7 -0.0
O -1.0 0.4 0.8
C -0.3 1.3 0.1
C -0.1 2.6 0.3
O 0.0 3.8 0.4
C 0.3 0.3 -0.9
F -0.1 0.4 -2.2
H 0.6 -2.5 0.1
H 1.0 -1.2 1.3
H -0.5 -2.2 1.5
H -1.3 -1.1 -0.6
H 1.4 0.2 -0.9

Transition state (Å), 40.5 kcal/mol above it:
C 0.2 -2.0 0.5
C -0.4 -0.8 -0.1
O -0.6 0.8 1.4
C -0.1 1.4 0.4
C -0.3 2.7 0.1
O -0.4 3.8 -0.2
C 0.4 0.4 -0.6
F 0.2 0.7 -1.9
H 0.6 -2.7 -0.2
H 1.0 -1.7 1.2
H -0.6 -2.5 1.1
H -1.5 -0.8 -0.5
H 1.5 0.2 -0.5

Product (Å), at -26.5 kcal/mol:
C -0.8 -1.5 -0.3
C -0.3 -0.0 -0.4
O 1.2 2.4 1.3
C 0.7 1.5 0.9
C -0.8 0.9 0.7
O -1.8 1.0 1.3
C 1.2 0.3 -0.0
F 2.0 0.6 -1.1
H -0.3 -2.1 -1.2
H -0.5 -2.0 0.6
H -1.9 -1.5 -0.4
H -0.5 0.4 -1.3
H 1.7 -0.5 0.5

Changing bonds at start, saddle and product (Å; atoms numbered as listed): C2-O3 1.47, 2.20, 3.36; C2-C5 3.33, 3.49, 1.54